Calculated reaction path (electronic energies, gas phase; machine-learned potential, ±0.02 eV)

CS[B-](O)(O)C=N → CS[B-](=O)O.[CH]N

Start (Å)
C 0.67 -1.21 -0.09
N 1.73 -0.85 -0.72
B -0.02 -0.29 1.05
O -0.51 -1.02 2.20
O 0.83 0.79 1.43
H 0.18 -2.16 -0.35
H 1.99 -1.53 -1.43
H -1.35 -1.43 1.99
H 1.57 0.80 0.81
C -0.85 1.51 -1.10
S -1.67 0.36 0.03
H -0.08 0.99 -1.68
H -0.37 2.30 -0.53
H -1.58 1.94 -1.77

Saddle point (Å), 1.67 eV above the start
C 0.87 -1.40 -0.79
N 1.94 -0.71 -0.49
B -0.37 0.02 1.35
O -0.60 -0.94 2.32
O 0.80 0.68 1.25
H 1.09 -2.19 -1.55
H 2.81 -0.98 -0.97
H -1.45 -1.35 2.16
H 1.46 0.21 0.59
C -1.14 1.44 -0.93
S -1.92 0.66 0.51
H -0.62 0.67 -1.50
H -0.42 2.18 -0.60
H -1.92 1.91 -1.53

Product (Å), +1.01 eV from the start
C 1.65 -0.59 -2.32
N 1.95 -0.46 -1.06
B -0.50 -0.14 1.85
O -0.73 -0.44 3.21
O 0.61 -0.24 1.22
H 2.62 -0.67 -2.87
H 2.91 -0.44 -0.72
H -1.64 -0.27 3.44
H 1.25 -0.37 -0.28
C -1.47 0.79 -0.66
S -2.11 0.47 1.00
H -1.16 -0.13 -1.15
H -0.61 1.44 -0.60
H -2.25 1.26 -1.24

Changing bonds at start, saddle and product (Å; atoms numbered as listed): C1–B3 1.62, 2.85, 4.71; O5–H9 0.96, 1.05, 1.64; N2–H9 2.25, 1.50, 1.05